Calculated reactions, lowest barriers found (electronic energies, gas phase; closed-shell steps only; from a machine-learned potential, ±3 kJ/mol)

{
  "reactant": "CCC1=CS[SiH2]C(N)(CC)O1",
  "reactions_kj_mol": [
    {
      "product": "CC=C=CS[SiH2]C(N)(O)CC",
      "barrier": 362,
      "reaction_energy": 129
    }
  ]
}